Substituent effects on [R]CC(=O)C=CO ([1,3] hydrogen shift), computed (gas phase, no zero-point energy; closed-shell steps only; lowest routes found)

R = acetyl: CC(=O)CC(=O)/C=C\O → CC(=O)CC(O)=C=CO

| R | barrier (kcal/mol) | reaction energy (kcal/mol) |
|---|---|---|
| amino | 78.0 ± 0.5 | 36.8 ± 0.5 |
| carboxy | 78.1 ± 0.4 | 34.7 ± 0.4 |
| formyl | 78.2 ± 0.3 | 36.6 ± 0.3 |
| H | 78.5 ± 0.3 | 36.4 ± 0.2 |
| chloromethyl | 78.6 ± 0.6 | 35.6 ± 0.6 |
| methoxymethyl | 78.7 ± 0.4 | 37.4 ± 0.4 |
| acetyl | 78.8 ± 0.4 | 36.1 ± 0.4 |
| trifluoromethoxy | 79.2 ± 0.8 | 36.5 ± 0.8 |
| methylthio | 79.7 ± 0.6 | 37.6 ± 0.6 |
| difluoromethyl | 79.9 ± 0.6 | 35.7 ± 0.6 |
| bromo | 81.4 ± 0.5 | 35.3 ± 0.5 |
| fluoro | 81.7 ± 0.5 | 36.8 ± 0.5 |